Computed activation energies (electronic energies, gas phase; relative to separate molecules; ±0.8 kcal/mol)

reactant: COC#CS.O=c1[nH]scc1Cl
product: CO/C(=C\S)Oc1nscc1Cl
barrier: 18 kcal/mol

reactant: COC#CS.O=c1[nH]scc1Cl
product: COC(=C=S)[C@@H]1SNC(=O)[C@H]1Cl
barrier: 24 kcal/mol

reactant: COC#CS.O=c1[nH]scc1Cl
product: COC(=C=S)C1(Cl)CSNC1=O
barrier: 25 kcal/mol

reactant: COC#CS.O=c1[nH]scc1Cl
product: COC(=C=S)OC1NSC=C1Cl
barrier: 46 kcal/mol

---

reactant: C=C(F)/N=[S+]\[BH-](C)C(=O)N=N
product: CB(S/N=C(\C)F)C(=O)N=N
barrier: 12 kcal/mol